Computed reactant, transition state and product (electronic energies, gas phase; ±0.8 kcal/mol)

CCN=C=NC(=N)CF → CC1N=C1/N=C(\N)CF

Reactant (Å):
C 2.2 -0.2 2.6
C 1.4 0.7 1.8
N 0.2 0.0 1.3
C -0.5 0.2 0.4
N -1.4 0.4 -0.5
C -1.2 -0.2 -1.8
N -0.1 -0.6 -2.2
C -2.5 -0.1 -2.6
F -2.3 -0.6 -3.8
H 1.7 -0.6 3.5
H 3.1 0.3 3.0
H 2.6 -1.1 2.1
H 2.0 1.1 1.0
H 1.1 1.6 2.4
H -0.2 -0.9 -3.2
H -2.8 0.9 -2.6
H -3.2 -0.7 -2.1

Transition state (Å), 48.0 kcal/mol above it:
C 1.7 -0.5 1.9
C 0.7 0.6 1.5
N -0.6 0.4 2.3
C -0.9 0.3 1.1
N -1.6 0.1 -0.0
C -0.8 0.0 -1.2
N 0.5 -0.0 -1.2
C -1.7 -0.0 -2.4
F -0.9 -0.1 -3.5
H 1.9 -0.5 3.0
H 2.6 -0.4 1.4
H 1.3 -1.5 1.7
H 0.7 0.3 0.1
H 1.0 1.6 1.6
H 0.9 -0.0 -2.1
H -2.3 0.9 -2.5
H -2.3 -0.9 -2.4

Product (Å), at 16.1 kcal/mol:
C 1.6 -0.4 2.0
C 0.5 0.6 1.8
N -0.9 0.4 2.3
C -0.7 0.4 1.1
N -1.4 0.2 -0.1
C -0.8 0.1 -1.2
N 0.5 -0.1 -1.3
C -1.6 -0.1 -2.4
F -0.8 -0.2 -3.5
H 1.9 -0.4 3.0
H 2.4 -0.3 1.4
H 1.1 -1.4 1.8
H 1.2 0.1 -0.6
H 0.9 1.6 1.9
H 0.9 -0.1 -2.3
H -2.3 0.8 -2.5
H -2.3 -1.0 -2.3

Bond lengths, start to saddle to product (Å; atoms in order): C2–H13 1.09, 1.35, 2.49; C2–C4 2.44, 1.67, 1.46; N7–H13 4.16, 1.37, 1.00


C=C(C=O)ONC(C)(F)Br → Br.C=C(C=O)O/N=C(/C)F (loss of hydrogen bromide)

Reactant (Å):
C 1.7 -1.4 0.5
C 1.5 -0.2 1.0
C 2.4 0.6 1.8
O 3.5 0.2 2.0
O 0.3 0.4 1.0
N -0.7 -0.2 0.2
C -1.1 0.6 -0.9
C -2.3 -0.0 -1.7
F -0.1 0.8 -1.7
Br -1.7 2.4 -0.3
H 2.7 -1.8 0.6
H 1.0 -2.0 -0.1
H 2.0 1.5 2.1
H -1.5 -0.4 0.8
H -1.9 -1.0 -2.0
H -2.5 0.6 -2.5
H -3.1 -0.2 -1.0

Transition state (Å), 30.6 kcal/mol above it:
C 1.5 -1.4 0.5
C 1.5 -0.2 1.0
C 2.5 0.5 1.8
O 3.6 -0.1 2.0
O 0.4 0.7 0.8
N -0.7 0.1 0.2
C -0.9 0.4 -1.0
C -2.0 -0.1 -1.8
F 0.1 0.9 -1.7
Br -2.8 2.2 0.2
H 2.5 -2.0 0.7
H 0.8 -1.9 -0.0
H 2.3 1.5 2.1
H -1.6 0.3 0.8
H -1.6 -1.0 -2.4
H -2.4 0.6 -2.5
H -2.8 -0.4 -1.1

Product (Å), at 2.2 kcal/mol:
C 0.8 -1.2 1.7
C 1.4 -0.2 1.1
C 2.7 0.4 1.7
O 3.2 -0.0 2.7
O 1.1 0.5 -0.0
N -0.2 0.1 -0.5
C -0.4 0.5 -1.7
C -1.7 0.3 -2.4
F 0.5 1.1 -2.4
Br -3.1 -0.3 1.3
H 1.2 -1.6 2.6
H -0.1 -1.6 1.3
H 3.1 1.2 1.1
H -1.9 -0.1 0.7
H -1.5 -0.3 -3.3
H -2.1 1.3 -2.7
H -2.4 -0.2 -1.7

Changing bonds at start, saddle and product (Å; atoms numbered as listed): N6–H14 1.01, 1.04, 2.02; C7–Br10 1.98, 2.90, 4.11; Br10–H14 3.00, 2.35, 1.43


P/C=C/Br → BrC1CP1

Reactant (Å):
C 0.4 0.9 -0.4
C 0.1 0.1 0.6
P -1.1 -1.3 0.4
Br 1.5 2.5 -0.1
H 0.1 0.9 -1.4
H 0.5 0.3 1.6
H -1.2 -1.2 -1.0
H -0.1 -2.3 0.4

Transition state (Å), 50.0 kcal/mol above it:
C 0.4 0.8 -0.5
C 0.0 -0.1 0.5
P -1.4 -1.3 0.5
Br 1.8 2.0 -0.1
H 0.1 0.7 -1.5
H 0.3 0.1 1.5
H -1.6 -1.3 -0.9
H 0.5 -1.1 0.3

Product (Å), at -2.6 kcal/mol:
C 0.2 0.6 -0.4
C 0.4 -0.5 0.6
P -1.4 -0.1 0.2
Br 0.7 2.3 0.1
H 0.5 0.4 -1.4
H 0.7 -0.3 1.6
H -1.6 -1.0 -0.9
H 0.8 -1.5 0.2

Changing bonds at start, saddle and product (Å; atoms numbered as listed): P3–H8 1.41, 1.95, 2.56; C1–P3 2.79, 2.95, 1.85; C2–H8 2.45, 1.15, 1.08